Isomers, calculated energies in kcal/mol (electronic energies, gas phase; best shapes found)

isomer,energy
C[C@@H]1[C@@H]2CC[C@@]1(O)CO2,0.0
C=CC1(O)CCCOC1,8.8 ± 0.4
C=CC(=O)CCCOC,17.8 ± 0.4
C[C@@H]1O[C@@]12CCCOC2,18.3 ± 0.4
C=CCC(O)(C=C)CO,22.8 ± 0.4
C=CCOC/C(O)=C\C,29.8 ± 0.4

---

isomer,energy
CC/C(C=N)=C/O,0.0
C=C(C=N)CCO,9.8 ± 0.5
C=C/C(=C\N)CO,13.2 ± 0.5
N=CC1(CO)CC1,16.3 ± 0.5
CCC(=C=N)CO,20.6 ± 0.5
CCC1(C=N)CO1,22.8 ± 0.5
NC1OCC12CC2,29.6 ± 0.5

---

isomer,energy
CC=C=C(S)C(=S)Br,0.0
CC(S)C(Br)=C=C=S,1.6 ± 0.6
CC(S)C#CC(=S)Br,5.2 ± 0.6
CC=C=C=C(Br)SS,9.9 ± 0.6
CC1SC1=C=C(S)Br,12.2 ± 0.6
CC(S)=C=C=C(S)Br,13.0 ± 0.6

---

isomer,energy
NC(=O)C1=C(C(=S)S)C1O,0.0
NC(O)=C=C(C=O)C(=S)S,2.1 ± 0.7
N=C(O)C1=C(C(=S)S)C1O,13.9 ± 0.7
[NH3+]C([O-])=C=C(C=O)C(=S)S,17.8 ± 0.7
[NH-]C(O)=C=C(C=O)C(S)=[SH+],37.4 ± 2.2
[NH-]C([OH2+])=C=C(C=O)C(=S)S,48.0 ± 0.7

---

isomer,energy
C/C=C(\C)OCCO[SiH2]F,0.0
C[C@@H]1[SiH2]OCCO[C@]1(C)F,25.5 ± 0.7
C=CO[SiH2][C@@H](C)[C@](C)(O)F,27.9 ± 0.7
C=CO[C@](C)(F)[C@H](C)[SiH2]O,28.1 ± 0.7
C/C(F)=C(\C)[SiH2]OCCO,38.1 ± 0.7
C=C(F)C(C)[SiH2]OCCO,41.3 ± 0.7
C=CC(C)(F)OCCO[SiH3],53.0 ± 0.7

---

isomer,energy
CC(C)(C)C(N)Br,0.0
CC(N)C(C)(C)Br,2.2 ± 0.5
C[C@@H](N)[C@@H](C)CBr,5.3 ± 0.5

---

isomer,energy
C/C=C(\NC)C(=O)NC,0.0
C/C=C1\NCC1(O)NC,31.0 ± 0.6
CC[C@@]12NC[C@]1(O)N2C,48.1 ± 0.6

---

isomer,energy
C[C@@H](NO)NS[C@H](N)S,0.0
C[C@@H](NO)NS[C@H]([NH3+])[S-],15.8 ± 0.6
C[C@H](NS[C@H](N)S)[NH2+][O-],17.4 ± 0.6

---

isomer,energy
C/N=C1/C[C@@H](O)O[C@@H]1C,0.0
C/C=C1\CC(O)ON1C,35.9 ± 0.6
CC/C(CC=O)=[N+](\C)[O-],38.8 ± 0.6
C/C=C(\CC=O)N(C)O,43.8 ± 0.6
C=C[C@@]1(N(C)O)C[C@H]1O,66.7 ± 0.6

---

isomer,energy
CC1=NC(C)ON1CN,0.0
C=C1NC(C)ON1CN,15.0 ± 0.6
C=C(/N=C/C)N(O)CN,23.8 ± 0.6
C=CNC(=C)N(O)CN,27.5 ± 0.6